Easiest reactions found, calculated (gas phase, electronic energies; relative to the pair in contact; products in contact; machine-learned potential)

{"reactant": "C#Cc1ccc([N+](=O)[O-])cc1.[Cl-]", "reactions_kj_mol": [{"product": "[O-][N+]([O-])=C1C=CC(=C=CCl)C=C1", "barrier": 63, "reaction_energy": 60, "error": 4, "type": "addition"}, {"product": "C#Cc1ccc(Cl)cc1.O=N[O-]", "barrier": 145, "reaction_energy": 97, "error": 4, "type": "substitution at carbon"}]}


{"reactant": "C#COC.[Cl-]", "reactions_kj_mol": [{"product": "C#C[O-].CCl", "barrier": 65, "reaction_energy": -1, "error": 2, "type": "substitution at carbon"}]}


{"reactant": "C#CCCl.[C-]#N", "reactions_kj_mol": [{"product": "C#N.[C-]#CCCl", "barrier": 44, "reaction_energy": 38, "error": 2, "type": "hydrogen transfer between molecules"}, {"product": "C#CCC#N.[Cl-]", "barrier": 54, "reaction_energy": -147, "error": 2, "type": "substitution at carbon"}, {"product": "N#C/C=[C-]\\CCl", "barrier": 65, "reaction_energy": -38, "error": 2, "type": "addition"}, {"product": "[CH-]=C(C#N)CCl", "barrier": 77, "reaction_energy": -31, "error": 2, "type": "addition"}]}


{"reactant": "C#C[Si](C)(C)C.[C-]#N", "reactions_kj_mol": [{"product": "C#N.[C-]#C[Si](C)(C)C", "barrier": 48, "reaction_energy": 39, "error": 2, "type": "hydrogen transfer between molecules"}, {"product": "C[Si](C)(C)/[C-]=C\\C#N", "barrier": 89, "reaction_energy": 12, "error": 3, "type": "addition"}, {"product": "[CH-]=C(C#N)[Si](C)(C)C", "barrier": 106, "reaction_energy": 26, "error": 2, "type": "addition"}, {"product": "C[Si](C)(C)C1=C2[N-]C21", "barrier": 287, "reaction_energy": 251, "error": 2}]}


{"reactant": "C#C[SiH3].[C-]#N", "reactions_kj_mol": [{"product": "C#N.[C-]#C[SiH3]", "barrier": 40, "reaction_energy": 32, "error": 1, "type": "hydrogen transfer between molecules"}]}


{"reactant": "C#CC(=O)OC.[C-]#N", "reactions_kj_mol": [{"product": "C#N.[C-]#CC(=O)OC", "barrier": 31, "reaction_energy": 19, "error": 2, "type": "hydrogen transfer between molecules"}, {"product": "COC([O-])=C=CC#N", "barrier": 61, "reaction_energy": -77, "error": 2, "type": "addition"}, {"product": "[CH-]=C(C#N)C(=O)OC", "barrier": 90, "reaction_energy": -33, "error": 2, "type": "addition"}]}


{"reactant": "C#C.[C-]#N", "reactions_kj_mol": [{"product": "C#N.[C-]#C", "barrier": 57, "reaction_energy": 56, "error": 1, "type": "hydrogen transfer between molecules"}, {"product": "[CH-]=CC#N", "barrier": 101, "reaction_energy": 2, "error": 1, "type": "addition"}, {"product": "C#C[C-]=N", "barrier": 238, "reaction_energy": 159, "error": 1, "type": "addition"}]}


{"reactant": "C#Cc1ccc(C(F)(F)F)cc1.[C-]#N", "reactions_kj_mol": [{"product": "C#N.[C-]#Cc1ccc(C(F)(F)F)cc1", "barrier": 36, "reaction_energy": 26, "error": 4, "type": "hydrogen transfer between molecules"}, {"product": "N#C/C=[C-]\\c1ccc(C(F)(F)F)cc1", "barrier": 65, "reaction_energy": -63, "error": 4, "type": "addition"}, {"product": "[CH-]=C(C#N)c1ccc(C(F)(F)F)cc1", "barrier": 77, "reaction_energy": -37, "error": 4, "type": "addition"}, {"product": "C#C[C-]1C=CC(C#N)(C(F)(F)F)C=C1", "barrier": 92, "reaction_energy": 53, "error": 4, "type": "addition"}, {"product": "C#CC1=C[CH-]C(C(F)(F)F)=CC1C#N", "barrier": 94, "reaction_energy": 48, "error": 4, "type": "addition"}, {"product": "C#CC1=CC(C#N)C(C(F)(F)F)=C[CH-]1", "barrier": 96, "reaction_energy": 53, "error": 4, "type": "addition"}]}


{"reactant": "C#CCF.[C-]#N", "reactions_kj_mol": [{"product": "C#N.[C-]#CCF", "barrier": 47, "reaction_energy": 42, "error": 2, "type": "hydrogen transfer between molecules"}, {"product": "N#C/C=[C-]\\CF", "barrier": 66, "reaction_energy": -37, "error": 2, "type": "addition"}, {"product": "[CH-]=C(C#N)CF", "barrier": 80, "reaction_energy": 0, "error": 2, "type": "addition"}, {"product": "C#C[CH-]C#N.F", "barrier": 104, "reaction_energy": -97, "error": 2}]}


{"reactant": "C#CP(C)C.[CH2-]C#N", "reactions_kj_mol": [{"product": "CC#N.[C-]#CP(C)C", "barrier": 21, "reaction_energy": -31, "error": 2, "type": "hydrogen transfer between molecules"}, {"product": "CP(C)/[C-]=C\\CC#N", "barrier": 48, "reaction_energy": -73, "error": 2, "type": "addition"}, {"product": "[CH-]=C(CC#N)P(C)C", "barrier": 53, "reaction_energy": -37, "error": 2, "type": "addition"}, {"product": "C#CP([CH2-])C.CC#N", "barrier": 83, "reaction_energy": 37, "error": 2, "type": "hydrogen transfer between molecules"}, {"product": "C#C[P-]C.CCC#N", "barrier": 146, "reaction_energy": -55, "error": 2, "type": "substitution at carbon"}]}


{"reactant": "C#CCc1ccccc1.[CH2-]C#N", "reactions_kj_mol": [{"product": "CC#N.[C-]#CCc1ccccc1", "barrier": 46, "reaction_energy": 4, "error": 4, "type": "hydrogen transfer between molecules"}, {"product": "C#CCc1[c-]cccc1.CC#N", "barrier": 92, "reaction_energy": 80, "error": 4, "type": "hydrogen transfer between molecules"}, {"product": "C#CCc1c[c-]ccc1.CC#N", "barrier": 103, "reaction_energy": 90, "error": 4, "type": "hydrogen transfer between molecules"}, {"product": "C#CCc1cc[c-]cc1.CC#N", "barrier": 106, "reaction_energy": 95, "error": 4, "type": "hydrogen transfer between molecules"}, {"product": "N#CCCc1ccccc1.[C-]#C", "barrier": 200, "reaction_energy": -3, "error": 4, "type": "substitution at carbon"}, {"product": "C#CCC1=CCC([N-]C#C)C=C1", "barrier": 306, "reaction_energy": 212, "error": 4, "type": "addition"}, {"product": "C#CCCC#N.[c-]1ccccc1", "barrier": 404, "reaction_energy": 99, "error": 9, "type": "substitution at carbon"}]}


{"reactant": "C#C.[CH2-]C#N", "reactions_kj_mol": [{"product": "CC#N.[C-]#C", "barrier": 24, "reaction_energy": -16, "error": 2, "type": "hydrogen transfer between molecules"}, {"product": "[CH-]=CCC#N", "barrier": 57, "reaction_energy": -40, "error": 1, "type": "addition"}]}